Loss of ketene, calculated (gas phase, electronic energies; products apart; closed-shell steps only; machine-learned potential, ±0.03 eV)

barrier, reaction energy in eV
- CCC(CC)OCSC(C)=O → C=C=O.CCC(CC)OCS: 3.05, 1.61
- CNCCOC(C)=O → C=C=O.CNCCO: 3.40, 1.71
- C=C(O)C(=C=S)OC → C=C=O.COC#CS: 2.64, 1.51
- C=C(O)SCF → C=C=O.FCS: 2.28, 0.64
- CC#C[C@H]1N[C@@H]1OC(C)=O → C=C=O.CC#C[C@H]1N[C@@H]1O: 3.29, 1.69
- C=C(O)C(N)(/C=C/C)CBO → C/C=C/C(N)CBO.C=C=O: 3.96, 0.70